Loss of water, calculated (gas phase, no zero-point energy; products apart; closed-shell steps only; from a machine-learned potential, ±0.6 kcal/mol)

barrier, reaction energy in kcal/mol
- CO[C@@]1(F)CC[C@H](O)C1 → COC1(F)CC=CC1.O: 70, 13
- CCC[C@@](C)(O)[C@H](C)Br → C=C(CCC)C(C)Br.O: 76, 16
- C[C@@]1(CO)C[C@@]1(O)F → C=C(C)CC(=O)F.O: 41, -19
- CC(O)=C=C(C)CCF → C=C=C=C(C)CCF.O: 81, 23
- CSC(O)(O)CCCBr → CSC(=O)CCCBr.O: 41, -3
- C=C(CO)C(C)(O)Br → C=C(Br)C(=C)CO.O: 80, 16